Computed barriers for different R in [R]C(C=C[SiH3])OC=C ([3,3] sigmatropic shift) (gas phase, electronic energies; lowest routes found; machine-learned potential, ±0.6 kcal/mol)

R = hydroxymethyl: C=COC(/C=C/[SiH3])CO → O=CCC([SiH3])/C=C/CO

barrier, kcal/mol
C=COC(/C=C/[SiH3])OC → CO/C=C/C([SiH3])CC=O: 26.4
C=COC(/C=C/[SiH3])C(=O)OC → COC(=O)/C=C/C([SiH3])CC=O: 28.7
C=COC(/C=C/[SiH3])c1ccco1 → O=CCC([SiH3])/C=C/c1ccco1: 29.8
C=COC(C#CC)/C=C/[SiH3] → CC#C/C=C/C([SiH3])CC=O: 30.0
C=COC/C=C/[SiH3] → C=CC([SiH3])CC=O: 31.8
C=COC(/C=C/[SiH3])CO → O=CCC([SiH3])/C=C/CO: 32.1
C=COC(/C=C/[SiH3])CCl → O=CCC([SiH3])/C=C/CCl: 34.3